[4+2] cycloaddition, calculated barrier and reaction energy (gas phase, electronic energies; relative to separate molecules; ±0.04 eV)

barrier, reaction energy in eV
C1=CCC=C1.N#C/C=C\[SiH3] | N#C[C@H]1[C@@H]([SiH3])[C@@H]2C=C[C@H]1C2 | 0.54 | -1.19
C=P.N#C/C=C/C(=O)O | O=C(O)C1C=C=NPC1 | 0.98 | -0.12
C=P.N#C/C=C/c1ccccc1 | C1=CC(c2ccccc2)PCN=1 | 1.00 | 0.39
C1=CCC=C1.N#C/C=C\C(=O)O | O=C(O)/C=C\C1=N[C@H]2C=C[C@@H]1C2 | 1.10 | -0.29
C=CC(=C)C.N#C/C=C/C(=O)O | CC1=CCC(/C=C/C(=O)O)=NC1 | 1.31 | -1.19
C1=CCC=C1.N#C/C=C/c1cccs1 | N#C/C=C/[C@]12C=C[C@H](S1)[C@@H]1C=CC[C@@H]12 | 1.33 | -0.16